Isomers by computed energy, kJ/mol (electronic energies, gas phase; best shapes found; from a machine-learned potential, ±2 kJ/mol)

isomer,energy
C[C@@H]1C(=O)CC[C@@H]1S,0
CCC(=O)/C(C)=C/S,48
CC/C(O)=C(\C)C=S,50
CCC(=O)C(C)C=S,66
C/C=C(\O)C(C)C=S,110
C/C=C1/O[C@@H](S)[C@@H]1C,146

---

isomer,energy
CCNC(=O)OC,0
C/C=N/C(O)OC,128
C/C=N\C(O)OC,139
CCN1OC1OC,326

---

isomer,energy
CC(=N)SP(C=N)OS,0
CC1=NNCP(OS)S1,10
C=C(N)SP(C=N)OS,17
C=C1NNCP(OS)S1,65
CC1=[NH+]NCP(O[S-])S1,135
C=C=NNCP(S)OS,147
C=C1[NH2+]N[CH-]P(OS)S1,282

---

isomer,energy
CCCC(=O)Cl,0
OC1(Cl)CCC1,86
OC1(CCl)CC1,113